Isomers, calculated energies in kJ/mol (gas phase, electronic energies; best shapes found)

CC(=O)c1ccncc1  0
O=CCc1ccncc1  31 ± 3
c1cc(C2CO2)ccn1  118 ± 3
O=C/C=C1/C=CN=CC1  131 ± 3
C1=CN2C=CC1=COC2  419 ± 3
C1=CN=CCC=1C1CO1  430 ± 3

---

C/N=C(/NO)C(=[NH2+])N[BH-]=O  0
CN1OBNC(N)=C1NO  76 ± 3
CNOBNC(N)=C=NO  182 ± 3
C[NH+]1OBNC(N)=C1[N-]O  237 ± 3
CN1[OH+][BH-]=NC(N)=C1NO  306 ± 3

---

C/N=C(\C)C(C)(O)F  0
C/C(F)=C(/C)N(C)O  207 ± 2
C[C@@H](F)[C@]1(C)ON1C  218 ± 2

---

CC(N)=O  0
NCC=O  104 ± 1
COC=N  112 ± 1
N=CCO  120 ± 1
N/C=C/O  143 ± 1
NC1CO1  177 ± 1
NC1[CH-][OH+]1  440 ± 1

---

CC(=O)CC(C)=O  0
CC(=O)CCC=O  18 ± 1
C=CCOC(C)=O  31 ± 1
CC(=O)/C=C\CO  71 ± 1
CC(=O)/C=C/CO  71 ± 1
C=C(C)OCC=O  115 ± 1
CC(=O)CC1CO1  120 ± 1
C/C(O)=C/C1CO1  143 ± 1
C=C(O)CC1CO1  159 ± 1
CC(=O)CC1[CH-][OH+]1  375 ± 1

---

SC1=NN=CC1  0
C=CNN=C=S  70 ± 2
N=CCC1=NS1  90 ± 2
S=C1CC2NN12  178 ± 2
C=C(S)N1C=N1  227 ± 2